Isomers by computed energy, kcal/mol (gas phase, electronic energies; best shapes found; machine-learned potential, ±0.7 kcal/mol)

isomer,energy
O=C(CP)CCC(=O)SO,0.0
O=CC/C=C(\O)CPSO,6.3
O=C(C/C=C(\O)CP)SO,8.1
O=[SH]C(=O)CCC(=O)CP,22.6
O=C(CP)[C@H]1C[C@]1(O)SO,24.6

---

isomer,energy
C=CN(C)C(C)C(=O)O,0.0
C/C=[N+](/C)C(C)C(=O)[O-],14.5
C/C=C(\O)OC/C=N/C,26.3
C/C=C(/O)OC/C=N\C,32.4